Computed reactions, easiest found (electronic energies, gas phase; products apart; closed-shell steps only)

Reactions of CC#C[C@H]1N[C@@H]1C(N)=O
→ CC#C/C=[NH+]/C=C(\N)[O-]: barrier 156 ± 3 kJ/mol   energy change +52 ± 3 kJ/mol
→ CC#C/C=[NH+]/C=C(/N)[O-]: barrier 158 ± 3 kJ/mol   energy change +24 ± 3 kJ/mol
→ CC#C[C@H]1N[C@@H]1C(=N)O: barrier 200 ± 3 kJ/mol   energy change +53 ± 3 kJ/mol
→ CC#C/C=N/CC(N)=O: barrier 294 ± 3 kJ/mol   energy change -39 ± 3 kJ/mol
→ C/C=C1\[C@@H]2[C@@H](C(N)=O)N12: barrier 360 ± 3 kJ/mol   energy change +59 ± 3 kJ/mol
→ CC=C=CC(=N)C(N)=O: barrier 387 ± 9 kJ/mol   energy change -74 ± 3 kJ/mol

Reactions of C1CC1[C@H]1N[C@@H]1C1CC1
→ N=C(CC1CC1)C1CC1: barrier 260 ± 9 kJ/mol   energy change -81 ± 3 kJ/mol
→ C(=N\CC1CC1)/C1CC1: barrier 283 ± 3 kJ/mol   energy change -47 ± 3 kJ/mol
→ C=CC[C@H]1N[C@@H]1C1CC1: barrier 300 ± 9 kJ/mol   energy change -17 ± 3 kJ/mol
→ NC(C=C1CC1)C1CC1: barrier 317 ± 3 kJ/mol   energy change +9 ± 3 kJ/mol
→ CC/C=C1\NC1C1CC1: barrier 354 ± 9 kJ/mol   energy change +4 ± 3 kJ/mol

Reactions of CS(=O)(=O)[C@H]1N[C@H]1CN
→ CS(=O)([O-])=C/[NH+]=C\CN: barrier 199 ± 3 kJ/mol   energy change +51 ± 3 kJ/mol
→ CS(=O)(=O)C1N[C-]1C[NH3+]: barrier 269 ± 3 kJ/mol   energy change +258 ± 3 kJ/mol
→ C=S(=O)(O)C1NC1CN: barrier 280 ± 3 kJ/mol   energy change +190 ± 3 kJ/mol
→ CS(=O)(O)=C1NC1CN: barrier 285 ± 3 kJ/mol   energy change +250 ± 3 kJ/mol
→ CS(=O)(O)=C/N=C/CN: barrier 328 ± 3 kJ/mol   energy change +129 ± 3 kJ/mol

Reactions of CC(=O)O[C@H]1N[C@@H]1F
→ CC(=O)O.FC1C=N1: barrier 139 ± 2 kJ/mol   energy change +79 ± 2 kJ/mol
→ CC(=O)NC(F)C=O: barrier 182 ± 2 kJ/mol   energy change -102 ± 2 kJ/mol
→ CC(=O)OC1C=N1.F: barrier 254 ± 2 kJ/mol   energy change +78 ± 2 kJ/mol
→ CC(=O)C(F)NC=O: barrier 282 ± 2 kJ/mol   energy change -110 ± 2 kJ/mol
→ C=C=O.O[C@H]1N[C@@H]1F: barrier 309 ± 2 kJ/mol   energy change +152 ± 2 kJ/mol
→ C=C(O)O[C@H]1N[C@@H]1F: barrier 315 ± 2 kJ/mol   energy change +105 ± 2 kJ/mol